Isomers by computed energy, kJ/mol (electronic energies, gas phase; best shapes found; ±1.5 kJ/mol)

| isomer | energy |
|---|---|
| C[C@@H]1O[C@@H](C)[C@](C)(O)O1 | 0 |
| C[C@@H]1OCCO[C@@]1(C)O | 37 |
| C=CO[C@@](C)(O)[C@H](C)O | 62 |
| C=COC(C)C(C)(O)O | 65 |
| CC(=O)C(C)OCCO | 65 |
| C=CC(C)(O)OCCO | 97 |